Calculated reaction path (gas phase, electronic energies; ±2 kJ/mol)

CN1[C@@H]2C=CSC[C@@H]21 → C=NC1C=CCSC1

Reactant (Å):
C -1.14 1.26 -0.78
N -0.48 1.26 0.52
C 0.87 0.68 0.63
C 1.58 0.09 -0.52
C 1.23 -1.04 -1.14
S -0.13 -2.06 -0.79
C -0.86 -1.32 0.71
C -0.31 -0.00 1.21
H -0.82 0.46 -1.45
H -2.21 1.18 -0.62
H -0.94 2.22 -1.26
H 1.50 1.24 1.31
H 2.46 0.62 -0.88
H 1.82 -1.42 -1.96
H -0.72 -2.05 1.50
H -1.93 -1.23 0.51
H -0.45 0.09 2.29

Transition state (Å), 126 kJ/mol above it:
C -0.98 -1.40 0.17
N 0.15 -1.28 0.90
C 0.65 0.74 1.21
C -0.45 1.46 0.83
C -1.09 1.17 -0.40
S -0.21 0.74 -1.85
C 1.23 -0.12 -1.14
C 1.16 -0.38 0.36
H -1.49 -0.23 0.03
H -1.73 -2.03 0.64
H -0.89 -1.54 -0.91
H 1.05 0.83 2.20
H -0.95 2.09 1.54
H -2.00 1.71 -0.64
H 1.34 -1.07 -1.68
H 2.12 0.48 -1.34
H 2.14 -0.71 0.69

Product (Å), at -38 kJ/mol:
C -0.67 -2.06 0.03
N 0.05 -1.48 0.89
C 0.63 0.84 1.23
C -0.40 1.60 0.86
C -1.27 1.23 -0.30
S -0.31 0.75 -1.78
C 1.10 -0.12 -1.03
C 0.97 -0.42 0.47
H -1.93 0.41 -0.03
H -1.34 -2.84 0.38
H -0.69 -1.82 -1.04
H 1.23 1.10 2.09
H -0.63 2.50 1.41
H -1.88 2.07 -0.62
H 1.24 -1.05 -1.59
H 1.98 0.50 -1.16
H 1.96 -0.76 0.80

Bond lengths, start to saddle to product (Å; atoms in order): C1-H9 1.09, 1.28, 2.77; N2-C3 1.48, 2.10, 2.41; C5-H9 2.57, 1.52, 1.09